Easiest reactions found, calculated (electronic energies, gas phase; products apart; closed-shell steps only; ±0.4 kcal/mol)

# C#CC[C@H](OC)[C@H](C)CCO

| product | barrier (kcal/mol) | reaction energy (kcal/mol) |
|---|---|---|
| C#C/C=C/C(C)CCO.CO | 66.9 | +16.1 |
| C#CC[C@H](OC)[C@H](C)C=C.O | 74.5 | +14.3 |
| C#CCC(OC)C(C)C.C=O | 96.9 | +20.0 |